Substituent effects on [R]C1C(=O)NC(=O)C1S ([1,3] hydrogen shift), calculated (gas phase, electronic energies; closed-shell steps only; lowest routes found; machine-learned potential, ±0.8 kcal/mol)

R = trimethylsilyl: C[Si](C)(C)[C@@H]1C(=O)NC(=O)[C@H]1S → C[Si](C)(C)[C@@H]1C(O)=NC(=O)[C@H]1S

| R | barrier relative to R = H (kcal/mol) | reaction energy (kcal/mol) |
|---|---|---|
| trimethylsilyl | -0.9 | 16.4 |
| H | 0.0 | 15.7 |
| cyclopropyl | 0.1 | 16.0 |
| methoxymethyl | 1.7 | 17.0 |
| methyl | 1.9 | 16.1 |
| cyanomethyl | 2.3 | 16.8 |
(R = H: 54.2 kcal/mol)